CC(=C=O)C(F)(F)F with 6 partners: lowest calculated barriers found (gas phase, electronic energies; reactants and products apart; closed-shell steps only; ±0.8 kcal/mol)

- dimethylamine → C/C(=C/O)C(F)(F)F.C=NC (barrier 29.0 kcal/mol, reaction energy 0.0 kcal/mol)
- methyl vinyl ether → CO[C@@H]1C[C@](C)(C(F)(F)F)C1=O (barrier 34.3 kcal/mol, reaction energy -23.9 kcal/mol)
- hydrogen fluoride → CC(C(=O)F)C(F)(F)F (barrier 33.3 kcal/mol, reaction energy -29.9 kcal/mol)
- 1,3-butadiene → C=C[C@@H]1CC(=O)[C@@]1(C)C(F)(F)F (barrier 19.2 kcal/mol, reaction energy -26.0 kcal/mol)
- phosphaethene → C=C(C(=O)PC)C(F)(F)F (barrier 24.9 kcal/mol, reaction energy -28.7 kcal/mol)
- trimethylphosphine → CC(=O)C(C)(P(C)C)C(F)(F)F (barrier 62.3 kcal/mol, reaction energy -28.1 kcal/mol)